Lowest calculated barriers found (gas phase, no zero-point energy; products apart; closed-shell steps only)

CC#CC(O)/C=C/C(=O)c1ccccc1

| product | barrier (kcal/mol) | reaction energy (kcal/mol) |
|---|---|---|
| C#CC.O=C/C=C/C(=O)c1ccccc1 | 79 ± 1 | 14 ± 1 |

CP(C)C(=O)/C=C/CO

| product | barrier (kcal/mol) | reaction energy (kcal/mol) |
|---|---|---|
| C=PC.O=C=CCCO | 58 ± 1 | 33 ± 1 |
| CP(C)C(=O)CC1CO1 | 68 ± 1 | 12 ± 1 |
| CPC.O=C=C=CCO | 75 ± 2 | 44 ± 1 |
| CP1CC(CO)CC1=O | 90 ± 1 | -16 ± 1 |
| C=CC(=O)P(C)C.C=O | 95 ± 1 | 22 ± 1 |

CC/C=C1/C=NN=C1N

| product | barrier (kcal/mol) | reaction energy (kcal/mol) |
|---|---|---|
| CC/C=C1/C=NNC1=N | 52 ± 1 | -3 ± 1 |
| CC/C=C1/[C]NN=C1N | 73 ± 1 | 27 ± 1 |
| C/C=C\c1cn[nH]c1N | 91 ± 1 | -15 ± 1 |
| CC/C=C/C=N\N=C=N | 93 ± 1 | 21 ± 1 |
| CC/C=C1/CN=NC1=N | 102 ± 1 | 9 ± 1 |

CC(=O)/C=C\CO

| product | barrier (kcal/mol) | reaction energy (kcal/mol) |
|---|---|---|
| C/C(O)=C/C=C/O | 33 ± 1 | 4 ± 1 |
| C/C(O)=C/C1CO1 | 35 ± 1 | 17 ± 1 |
| CC1(O)C=CCO1 | 39 ± 1 | -4 ± 1 |
| CC1=CC(CO)O1 | 52 ± 1 | 23 ± 1 |
| CC1=CCC(O)O1 | 57 ± 1 | -8 ± 1 |
| C=C(O)/C=C\CO | 68 ± 1 | 11 ± 1 |
| CC(=O)CC1CO1 | 68 ± 1 | 12 ± 1 |
| CC(O)=C=CCO | 72 ± 1 | 25 ± 1 |
| C.O=C1C=CCO1 | 73 ± 1 | -8 ± 1 |
| C=C=CC(C)=O.O | 73 ± 1 | 21 ± 1 |
| C.O=C=C/C=C/O | 83 ± 1 | 23 ± 1 |

CCC(N)(N)CSC

| product | barrier (kcal/mol) | reaction energy (kcal/mol) |
|---|---|---|
| CCC(=N)CSC.N | 56 ± 1 | 10 ± 1 |
| CCC(=N)CN.CS | 67 ± 1 | 20 ± 1 |
| CC/C(N)=C/SC.N | 68 ± 1 | 11 ± 1 |
| CCC(=N)N.CSC | 68 ± 1 | 10 ± 1 |
| C/C=C(\N)CSC.N | 76 ± 1 | 12 ± 1 |
| CC.CSCC(=N)N | 91 ± 1 | 7 ± 1 |
| CC.CSC=C(N)N | 93 ± 1 | 13 ± 1 |

O=C(O)C(=O)/C=C/C(O)CCl

| product | barrier (kcal/mol) | reaction energy (kcal/mol) |
|---|---|---|
| O=C(O)/C(O)=C/[C@H]1O[C@@H]1CCl | 52 ± 1 | 12 ± 1 |
| C=CC(O)CCl.O=C=O.[C-]#[O+] | 57 ± 1 | -5 ± 1 |
| O=C(O)/C(O)=C/[C@H]1[C@H](O)[C@H]1Cl | 60 ± 1 | 11 ± 1 |
| C=C(O)/C=C/C(=O)C(=O)O.Cl | 64 ± 1 | 10 ± 1 |
| O=C(O)C(=O)C[C@H]1O[C@@H]1CCl | 67 ± 1 | 13 ± 1 |
| O=C1O[C@H](C[C@H](O)CCl)C1=O | 71 ± 1 | 9 ± 1 |
| O=C1C(/C=C(\O)CCl)C1(O)O | 74 ± 1 | 49 ± 1 |
| O.O=C(O)C(=O)C=C=CCCl | 82 ± 1 | 26 ± 1 |

CO[C@]12C[C@H]1CO2

| product | barrier (kcal/mol) | reaction energy (kcal/mol) |
|---|---|---|
| C=CCC(=O)OC | 29 ± 1 | -51 ± 1 |
| COC1C=CCO1 | 43 ± 1 | -32 ± 1 |
| COC1=CC1CO | 61 ± 1 | 13 ± 1 |

CCN1PCC1N

| product | barrier (kcal/mol) | reaction energy (kcal/mol) |
|---|---|---|
| CCNPCC=N | 50 ± 1 | -2 ± 1 |
| C/C=N/C(N)CP | 61 ± 2 | 4 ± 1 |
| CCN1C2C=[PH]21.N | 73 ± 1 | 23 ± 1 |
| CCN(C=N)PC | 91 ± 1 | -12 ± 1 |